Calculated reactions, lowest barriers found (gas phase, electronic energies; reactants and products apart; machine-learned potential, ±0.03 eV)

C/C=C(/N)OC.ClCBr
1. CO[C@@](N)(Cl)[C@H](C)CBr; activation energy 1.50 eV   reaction energy -1.38 eV
2. CCC(=N)OC.ClCBr; activation energy 1.70 eV   reaction energy -0.66 eV

---

C=C=CC(C)(N)CC
1. C#CC.CCC(C)=N; activation energy 2.17 eV   reaction energy 0.70 eV
2. C#CC.C/C=C(/C)N; activation energy 2.67 eV   reaction energy 0.84 eV
3. C=C=[C-]C(C)([NH3+])CC; activation energy 2.70 eV   reaction energy 2.46 eV
4. C=C=CC(=C)CC.N; activation energy 3.14 eV   reaction energy 0.60 eV
5. C=C=CC(C)=N.CC; activation energy 4.37 eV   reaction energy 0.60 eV

---

N[C@@H]1S[C@]12[SiH2]CNC2=S
1. [NH2+]=CC1([S-])[SiH2]CNC1=S; activation energy 0.76 eV   reaction energy 0.37 eV
2. NC1SC2=C([SiH2]CN2)S1; activation energy 1.52 eV   reaction energy -0.03 eV

---

C=CCSC(C)(O)/C=C/N
1. C=CCS.CC(=O)/C=C/N; activation energy 1.56 eV   reaction energy 0.18 eV
2. C[C@@]1(O)C[C@@H](N)CC=CS1; activation energy 1.80 eV   reaction energy -0.73 eV
3. C.C=CCSC(=O)/C=C/N; activation energy 3.47 eV   reaction energy -0.18 eV